Calculated reaction energies (electronic energies, gas phase; products apart, ions in contact; closed-shell steps only; from a machine-learned potential)

C/N=C1/BCC1
* B=CC/C=N\C, ΔE 19.3 ± 0.4 kcal/mol
* C=C[BH2-]C#[N+]C, ΔE -7.6 ± 0.5 kcal/mol

C[C@@H](Cl)[C@H]1N=N[C@H](O)CN1O
* C[C@@H](Cl)[C@@H](N=N)N(O)CC=O, ΔE 11.9 ± 0.8 kcal/mol
* C[C@@H](Cl)[C@H]1N=[NH+][C@H](O)CN1[O-], ΔE 26.8 ± 2.1 kcal/mol
* C=NO.CC(Cl)/C=N/N=C\O, ΔE 5.6 ± 0.8 kcal/mol
* C[C@@H](Cl)C1=[NH+]C[C@@H](O)N=N1.[OH-], ΔE 21.4 ± 0.8 kcal/mol

C/C=C1/CNC(=N)C1F
* C/C=C1/CN=C(N)C1F, ΔE -4.0 ± 0.6 kcal/mol
* C=C[C@@]12CN[C@]1(N)[C@@H]2F, ΔE 41.3 ± 0.6 kcal/mol
* C/C=C(/CN)C(F)C#N, ΔE 10.2 ± 0.6 kcal/mol
* C/C=C1/CNC(N)=C1F, ΔE 6.8 ± 0.6 kcal/mol
* CC[C@@]12CN1C(=N)[C@@H]2F, ΔE 33.7 ± 0.6 kcal/mol

C=CC#CCCCNO
* C=CC#CCCC[NH2+][O-], ΔE 17.0 ± 0.6 kcal/mol
* C=CC#CCCC=N.O, ΔE -25.9 ± 0.6 kcal/mol
* C=CC#CCCC.N=O, ΔE 28.1 ± 0.6 kcal/mol